[R]CC(O)CO: computed barriers for 5 substituents R (gas phase, no zero-point energy; closed-shell steps only; lowest routes found; ±0.5 kcal/mol)

R = 2-thienyl: OCC(O)Cc1cccs1 → Cc1cccs1.O=CCO

barrier, kcal/mol
CC(C)CC(O)CO → CC(C)C.O=CCO: 88
OCC(O)Cc1cccs1 → Cc1cccs1.O=CCO: 89
OCC(O)CB(O)O → CB(O)O.O=CCO: 92
OCC(O)CCCl → CCCl.O=CCO: 93
CCC(O)CO → CC.O=CCO: 90